[1,3] hydrogen shift, calculated reaction energy (electronic energies, gas phase; closed-shell steps only)

reaction energy in kcal/mol
CCNC(C)=C(N)N → CCN/C(C)=C(/[NH-])[NH3+]: 38.4 ± 0.6
C=C(O)NC(C)=N → CC(=N)NC(C)=O: -17.2 ± 0.5
CNO/C(C)=C(/S)C(C)C → C[N-]OC(C)C(=[SH+])C(C)C: 41.0 ± 2.1
C=CC(C)(CC)C(=O)CC → C=CC(C)(CC)/C(O)=C/C: 11.4 ± 0.4
CC(=O)CBr → C/C(O)=C\Br: 10.9 ± 0.3
C=C(O)NC(C)=N → C=C(O)/N=C(\C)N: 2.7 ± 0.5